Reactions found by calculation (gas phase, no zero-point energy; relative to separate molecules; ±0.7 kcal/mol)

SCC[CH2:4]C#[CH:3].[SiH3]C[N:2]=[O:1]>>[SiH3]C[NH:2][O:1][CH:3]=C=[CH:4]CCS
broken C4–H5; formed O1–C3, N2–H5
barrier 31.2 kcal/mol, energy change -15.2 kcal/mol